Easiest computed reactions found for C[Si](C)(C)C1=CC1, by partner (electronic energies, gas phase; reactants and products apart; closed-shell steps only; machine-learned potential)

| partner | products | barrier (kcal/mol) | reaction energy (kcal/mol) |
|---|---|---|---|
| pyridine | C[Si](C)(C)[C@@]12C[C@@H]1[C@H]1C=C[C@@H]2N=C1 | 19.1 ± 0.9 | -22.7 ± 0.9 |
| hydrogen chloride | C=C(CCl)[Si](C)(C)C | 27.1 ± 0.6 | -43.8 ± 0.6 |
| boron trifluoride | C[Si](C)(C)F.FB(F)C1=CC1 | 30.6 ± 0.8 | -3.9 ± 0.8 |
| phosphine | C[Si](C)(C)[C@@H]1C[C@H]1P | 36.0 ± 0.6 | -46.5 ± 0.6 |
| ammonia | C[Si](C)(C)C1([NH3+])[CH-]C1 | 37.0 ± 0.6 | +35.1 ± 0.6 |
| ethanol | CCO[C@@H]1C[C@H]1[Si](C)(C)C | 40.9 ± 0.7 | -36.7 ± 0.7 |
| methylamine | C[Si](C)(C)C1(CN)CC1 | 44.6 ± 2.1 | -46.0 ± 0.6 |
| trimethylphosphine | C.CP(C)C1=C([Si](C)(C)C)C1 | 96.6 ± 0.8 | -9.8 ± 0.8 |